Lowest calculated barriers found (electronic energies, gas phase; products apart; closed-shell steps only)

COO/C=C/CCN

| product | reaction energy (kcal/mol) | barrier (kcal/mol) |
|---|---|---|
| C=O.NCCCC=O | -54.7 ± 0.6 | 15.4 ± 0.6 |

* * *

S=C1O[C@@H]1[C@H]1CC[C@@H]1S

| product | reaction energy (kcal/mol) | barrier (kcal/mol) |
|---|---|---|
| O=C[C@H]1CC[C@@H]1S.[C-]#[S+] | 24.6 ± 0.6 | 42.7 ± 0.6 |
| C1CC2C1S[SH+][C-]1OC12 | 45.9 ± 0.6 | 54.4 ± 0.7 |
| O[C@H]1C(=S)S[C@H]2CC[C@@H]21 | -17.1 ± 0.6 | 57.1 ± 0.7 |

* * *

CC(NO)OCC=N

| product | reaction energy (kcal/mol) | barrier (kcal/mol) |
|---|---|---|
| C/C=N/O.N=CCO | 4.2 ± 0.6 | 59.1 ± 0.6 |
| C=CNO.N=CCO | 18.7 ± 0.6 | 78.4 ± 0.6 |
| CNC(O)OCC=N | -33.1 ± 0.6 | 82.5 ± 0.6 |
| CC(NO)O/C=C/N | 3.5 ± 0.6 | 90.9 ± 0.6 |

* * *

CN(C)C/C=C/O[N+](=O)[O-]

| product | reaction energy (kcal/mol) | barrier (kcal/mol) |
|---|---|---|
| CN(C)CC(C=O)ON=O | -34.6 ± 0.7 | 23.4 ± 2.1 |
| CN(C)CC=C=O.O=NO | -21.2 ± 0.7 | 49.5 ± 0.7 |
| C#CCN(C)C.O=[N+]([O-])O | 27.2 ± 0.7 | 58.8 ± 0.7 |